[3,3] sigmatropic shift, calculated (gas phase, electronic energies; closed-shell steps only)

reaction energy, barrier in eV
CN1C(ON)=CCCC1N=S → C/N=C(\ON)C1CCC=NS1: -1.11 ± 0.09, 0.57 ± 0.09
C=C1CN(N=C=CS)C1=S → C=C1CN=C1SC(S)C#N: -1.36 ± 0.03, 0.88 ± 0.03
C/C=N/C(N)SCNC → CC(/N=C/N)[NH+](C)C[S-]: 0.24 ± 0.03, 1.10 ± 0.03
C=C[C@](C)(N)[C@@H](Cl)N=C → C/C(N)=C/CC/N=C\Cl: -0.39 ± 0.03, 1.28 ± 0.03
C=CC(C)OC(=C)C(C)(F)F → C/C=C/CCC(=O)C(C)(F)F: -0.76 ± 0.03, 1.39 ± 0.03
C=CC(C)OC(=C)C(C)(F)F → C/C=C\CCC(=O)C(C)(F)F: -0.73 ± 0.03, 1.45 ± 0.03
C=NC(SC)C(=C=CO)SC → CSC#CC(O)C/N=C\SC: -0.21 ± 0.03, 1.49 ± 0.03
C=C(C)C(C)N(N)/C=C/C → C/C=C(/C)CC(C)/C=N/N: -0.53 ± 0.03, 1.57 ± 0.03
C#CC(=C=CC)OC=O → CC=C=C=C=COC=O: -0.02 ± 0.02, 1.96 ± 0.02
O=NC1CN=CO1 → O=CN1CC=NO1: 0.32 ± 0.02, 2.21 ± 0.09
C/C=N/C(=C=S)C(C)=C=O → CC#COC(C)N=C=C=S: 2.35 ± 0.09, 2.91 ± 0.09
NC/C(Br)=C1/CCN=CO1 → C=N[C@H]1OC(=C)[C@]1(Br)CN: 1.07 ± 0.03, 3.04 ± 0.04